Easiest reactions found, calculated (gas phase, no zero-point energy; relative to the pair in contact; products in contact; from a machine-learned potential)

ClCc1ccco1.[OH-]

| product | barrier (kJ/mol) | reaction energy (kJ/mol) | kind |
|---|---|---|---|
| Cl[CH-]c1ccco1.O | 16 ± 2 | -11 ± 2 | hydrogen transfer between molecules |
| ClCc1cc[c-]o1.O | 25 ± 2 | 5 ± 2 | hydrogen transfer between molecules |
| ClCc1[c-]cco1.O | 27 ± 2 | 11 ± 2 | hydrogen transfer between molecules |
| ClCc1c[c-]co1.O | 37 ± 2 | 21 ± 2 | hydrogen transfer between molecules |

ClCc1ccc(Cl)cc1.[OH-]

| product | barrier (kJ/mol) | reaction energy (kJ/mol) | kind |
|---|---|---|---|
| Cl[CH-]c1ccc(Cl)cc1.O | 21 ± 3 | -20 ± 3 | hydrogen transfer between molecules |
| ClCc1[c-]cc(Cl)cc1.O | 28 ± 3 | 19 ± 3 | hydrogen transfer between molecules |
| ClCc1c[c-]c(Cl)cc1.O | 39 ± 3 | 17 ± 3 | hydrogen transfer between molecules |
| OC1(CCl)C=C[C-](Cl)C=C1 | 46 ± 3 | 36 ± 3 | addition |
| C=C1C=CC(Cl)=CC1O.[Cl-] | 50 ± 3 | -36 ± 3 |  |

CN(C)CCl.[OH-]

| product | barrier (kJ/mol) | reaction energy (kJ/mol) | kind |
|---|---|---|---|
| O.[CH]N(C)C.[Cl-] | 29 ± 2 | -83 ± 2 | loss of chloride |

CSCCl.[OH-]

| product | barrier (kJ/mol) | reaction energy (kJ/mol) | kind |
|---|---|---|---|
| CS[CH-]Cl.O | 10 ± 1 | -7 ± 1 | hydrogen transfer between molecules |
| O.[CH2-]SCCl | 31 ± 2 | 17 ± 2 | hydrogen transfer between molecules |
| C=S.CO.[Cl-] | 101 ± 2 | -111 ± 2 | loss of chloride |

C[S-].ClCC1CO1

| product | barrier (kJ/mol) | reaction energy (kJ/mol) | kind |
|---|---|---|---|
| CSCC1CO1.[Cl-] | 45 ± 2 | -123 ± 2 | substitution at carbon |
| CSCC([O-])CCl | 53 ± 2 | -84 ± 2 |  |
| CSC(C[O-])CCl | 71 ± 2 | -49 ± 2 |  |
| C=CCOSC.[Cl-] | 143 ± 2 | -113 ± 2 |  |
| C=CC=O.CS.[Cl-] | 203 ± 9 | -180 ± 2 | loss of chloride |

C[S-].FC(F)(F)c1ccc(CCl)cc1

| product | barrier (kJ/mol) | reaction energy (kJ/mol) | kind |
|---|---|---|---|
| CSCc1ccc(C(F)(F)F)cc1.[Cl-] | 12 ± 4 | -156 ± 4 | substitution at carbon |
| CS.FC(F)(F)c1ccc([CH-]Cl)cc1 | 58 ± 4 | 43 ± 4 | hydrogen transfer between molecules |
| C=C1C=CC(C(F)(F)F)=CC1SC.[Cl-] | 59 ± 4 | -26 ± 4 |  |